Calculated reactions (gas phase, electronic energies; relative to separate molecules; machine-learned potential, ±0.6 kcal/mol)

Reactant: BO.C=C(C)C(=O)OC
Product: COC(=O)C(C)CBO
Barrier: 16.2 kcal/mol

Reactant: BO.C=C(C)C(=O)OC
Product: C=C(C)C(OC)OBO
Barrier: 16.7 kcal/mol

Reactant: BO.C=C(C)C(=O)OC
Product: BOCC(C)C(=O)OC
Barrier: 55.1 kcal/mol

Reactant: BO.C=C(C)C(=O)OC
Product: BOC/C(C)=C(/O)OC
Barrier: 62.0 kcal/mol

---

Reactant: BO.C/C=C/C1CCC1
Product: CCC(BO)C1CCC1
Barrier: 12.5 kcal/mol